Partners for O=C=NCCF: lowest computed barriers found (gas phase, no zero-point energy; reactants and products apart; closed-shell steps only; from a machine-learned potential)

| partner | products | barrier (kcal/mol) | reaction energy (kcal/mol) |
|---|---|---|---|
| methylenetrimethylphosphorane | C=CN=C=O.CP(C)(C)(C)F | 21 ± 1 | -26 ± 1 |
| vinyl alcohol | O=CC/C(O)=N\CCF | 23 ± 1 | -13 ± 1 |
| phosphaethene | O=C1CPN1CCF | 27 ± 1 | -32 ± 1 |
| formonitrile oxide | FCC/N=c1/ocno1 | 28 ± 1 | -25 ± 1 |
| cyclopentadiene | O=C1[C@@H]2C=C[C@@H](C2)N1CCF | 33 ± 1 | -15 ± 1 |
| phenol | O=C1C=CC=CC1/C(O)=N\CCF | 36 ± 1 | 16 ± 1 |
| 1,3-butadiene | C=CCCC(=O)/N=C/CF | 39 ± 1 | -9 ± 1 |
| imidazole | FCC/N=C1\O[C@@H]2C=N[C@H]1N2 | 41 ± 1 | 28 ± 1 |
| phosphine | O/C(P)=N/CCF | 54 ± 1 | -4 ± 1 |
| hydrazine | NNN([C]O)CCF | 66 ± 2 | 45 ± 1 |